Calculated reaction path (gas phase, no zero-point energy; from a machine-learned potential, ±3 kJ/mol)

OC#CC1=NCCCO1 → O=C=C=C1NCCCO1 ([1,5] hydrogen shift)

Start (Å)
O 1.688 2.193 3.726
C 1.239 1.629 2.635
C 0.822 1.064 1.659
C 0.329 0.400 0.488
N 0.270 1.004 -0.628
C -0.304 0.305 -1.771
C -1.138 -0.899 -1.372
C -0.349 -1.692 -0.357
O -0.038 -0.879 0.778
H 1.885 3.118 3.548
H 0.515 0.001 -2.426
H -0.898 1.028 -2.328
H -1.375 -1.520 -2.235
H -2.076 -0.576 -0.919
H 0.588 -2.050 -0.791
H -0.899 -2.541 0.038

Saddle point (Å), 126 kJ/mol above the start
O 1.341 2.465 2.043
C 1.104 1.343 2.598
C 0.692 0.183 2.495
C 0.309 -0.127 1.135
N 0.421 0.840 0.283
C -0.020 0.681 -1.094
C -0.970 -0.496 -1.224
C -0.358 -1.675 -0.506
O -0.130 -1.364 0.878
H 0.995 2.088 1.071
H 0.854 0.538 -1.733
H -0.497 1.608 -1.406
H -1.141 -0.746 -2.271
H -1.931 -0.256 -0.769
H 0.600 -1.948 -0.953
H -1.005 -2.546 -0.497

Product (Å), -95 kJ/mol from the start
O 1.689 2.505 3.436
C 1.253 1.599 2.825
C 0.788 0.523 2.305
C 0.375 0.122 1.078
N 0.414 0.896 -0.032
C -0.127 0.578 -1.343
C -1.034 -0.627 -1.222
C -0.326 -1.642 -0.360
O -0.111 -1.120 0.956
H 0.806 1.807 0.121
H 0.689 0.361 -2.037
H -0.666 1.445 -1.719
H -1.242 -1.043 -2.206
H -1.979 -0.354 -0.754
H 0.641 -1.915 -0.791
H -0.910 -2.545 -0.207

Bond lengths, start to saddle to product (Å; atoms in order): O1–H10 0.96, 1.10, 3.50; N5–H10 4.95, 1.58, 1.00